Calculated barriers for different R in [R]CC(=O)OC(C)=O with silane (addition) (gas phase, no zero-point energy; relative to separate molecules; lowest routes found; ±0.03 eV)

R = ethynyl: C#CCC(=O)OC(C)=O.[SiH4] → C#CCC(O[SiH3])OC(C)=O

barrier, reaction energy (eV)
R = methoxycarbonyl, 1.70, -1.75
R = fluoro, 1.78, -1.78
R = ethynyl, 1.80, -1.69
R = cyano, 1.86, -1.74
R = acetyl, 1.90, -1.64
R = dimethylamino, 1.93, -1.51